Calculated reaction path (electronic energies, gas phase; machine-learned potential, ±0.018 eV)

N#Cc1ccc(BCB(O)O)cc1 → N#CC1=CCC2(BOB(O)C2)C=C1

Start (Å)
B -1.1 0.7 -0.8
C -0.3 1.8 -1.6
C -0.6 -0.0 0.4
C -1.4 -1.0 1.0
C -1.0 -1.7 2.2
C 0.3 -1.4 2.7
C 0.7 -2.1 3.9
N 1.1 -2.7 4.8
C 1.1 -0.4 2.1
C 0.7 0.2 1.0
B 0.3 1.1 -2.9
O 0.8 1.9 -3.9
O 0.4 -0.3 -2.9
H -2.2 0.5 -1.2
H -0.9 2.6 -2.0
H 0.5 2.2 -1.1
H -2.4 -1.2 0.6
H -1.6 -2.4 2.6
H 2.1 -0.2 2.5
H 1.3 1.0 0.5
H 1.2 1.4 -4.7
H 0.8 -0.7 -3.7

Saddle point (Å), 2.56 eV above the start
B -1.1 0.6 -1.2
C -0.8 2.2 -1.5
C -0.7 0.0 0.2
C -1.5 -0.8 1.0
C -0.9 -1.6 2.0
C 0.5 -1.6 2.1
C 1.1 -2.5 3.1
N 1.6 -3.2 3.9
C 1.3 -0.8 1.4
C 0.8 -0.0 0.4
B 0.3 1.5 -2.5
O 1.0 1.9 -3.5
O 0.1 0.1 -2.1
H -2.2 0.2 -1.6
H -1.5 2.8 -2.0
H -0.3 2.7 -0.7
H -2.5 -0.8 0.9
H -1.5 -2.3 2.6
H 2.4 -0.8 1.6
H 1.3 0.9 0.1
H 1.4 1.2 -4.0
H 0.9 -0.3 -0.8

Product (Å), 0.00 eV from the start
B -0.6 -0.7 -1.7
C -0.3 1.6 -0.9
C -0.3 0.1 -0.4
C -1.3 -0.1 0.7
C -1.1 -0.7 1.9
C 0.2 -1.2 2.2
C 0.5 -1.8 3.5
N 0.6 -2.3 4.5
C 1.3 -1.0 1.4
C 1.1 -0.4 0.0
B -0.1 1.4 -2.4
O 0.3 2.4 -3.3
O -0.4 0.1 -2.8
H -0.9 -1.8 -1.9
H -1.3 2.1 -0.7
H 0.5 2.2 -0.3
H -2.3 0.2 0.5
H -1.9 -0.9 2.6
H 2.3 -1.3 1.6
H 1.8 0.5 -0.1
H 0.3 2.1 -4.2
H 1.5 -1.1 -0.7

Bond lengths, start to saddle to product (Å; atoms in order): B1–C2 1.55, 1.64, 2.43; O13–H22 0.96, 1.56, 3.08; B1–O13 2.80, 1.60, 1.37; C2–C3 2.75, 2.78, 1.56; C10–H22 4.80, 1.24, 1.10


C=C(C)CBBr → CC1(C)CB1Br

Start (Å)
B -1.5 -1.0 0.4
C -0.9 -0.2 -0.8
Br -2.4 -0.0 1.8
C 0.5 0.1 -0.2
C 0.7 1.4 0.3
C 1.4 -0.9 -0.1
H -1.4 -2.1 0.6
H -1.4 0.7 -1.0
H -0.8 -0.8 -1.7
H 0.6 2.2 -0.5
H 1.7 1.5 0.8
H -0.0 1.7 1.1
H 1.2 -1.9 -0.5
H 2.4 -0.7 0.3

Saddle point (Å), 1.44 eV above the start
B -1.0 -0.6 0.5
C -1.1 -0.1 -1.0
Br -1.7 -0.3 2.2
C 0.2 0.2 -0.2
C 0.8 1.5 0.1
C 0.7 -1.1 0.2
H -0.3 -1.8 0.5
H -1.7 0.7 -1.2
H -1.1 -0.8 -1.8
H 1.5 1.8 -0.6
H 1.3 1.4 1.1
H -0.0 2.2 0.2
H 1.0 -1.9 -0.6
H 1.4 -1.2 1.0

Product (Å), 0.63 eV from the start
B -1.3 -0.1 0.8
C -1.3 -0.1 -0.7
Br -2.4 -0.2 2.3
C 0.0 0.0 0.1
C 0.7 1.4 0.1
C 1.0 -1.2 0.1
H 0.4 -2.1 0.1
H -1.6 0.7 -1.3
H -1.4 -1.1 -1.3
H 1.3 1.4 -0.8
H 1.4 1.5 0.9
H -0.0 2.2 0.1
H 1.6 -1.2 -0.8
H 1.6 -1.2 1.0

Bond lengths, start to saddle to product (Å; atoms in order): B1–H7 1.18, 1.34, 2.74; B1–C4 2.33, 1.55, 1.52; C6–H7 3.14, 1.31, 1.09


BCCN → [BH2-]=CC[NH3+] ([1,3] hydrogen shift)

Start (Å)
B 0.2 0.4 1.7
C 0.7 -0.5 0.4
C 0.2 -0.1 -0.9
N -1.3 -0.1 -1.0
H -0.6 1.3 1.5
H 0.5 0.1 2.8
H 0.4 -1.5 0.6
H 1.8 -0.5 0.5
H 0.6 0.9 -1.2
H 0.6 -0.7 -1.7
H -1.7 0.6 -0.4
H -1.6 0.0 -1.9

Saddle point (Å), 1.84 eV above the start
B 0.4 0.2 1.7
C 0.9 -0.3 0.4
C 0.3 0.2 -0.9
N -1.1 -0.2 -0.8
H -0.5 1.1 1.7
H 0.7 -0.2 2.7
H -0.6 -0.7 0.3
H 1.7 -1.0 0.3
H 0.4 1.3 -1.1
H 0.8 -0.2 -1.8
H -1.7 0.6 -0.5
H -1.5 -0.7 -1.6

Product (Å), 1.29 eV from the start
B 0.6 0.7 1.6
C 0.9 -0.2 0.5
C 0.3 0.1 -0.8
N -1.1 -0.5 -0.8
H -0.1 1.7 1.4
H 1.0 0.5 2.8
H -1.1 -1.5 -0.6
H 1.5 -1.1 0.6
H 0.2 1.1 -1.0
H 0.8 -0.4 -1.7
H -1.6 -0.1 0.0
H -1.7 -0.4 -1.6

Changing bonds at start, saddle and product (Å; atoms numbered as listed): C2–H7 1.10, 1.57, 2.62; N4–H7 2.70, 1.27, 1.02